Easiest reactions found, calculated (electronic energies, gas phase; relative to separate molecules; products apart, ions in contact; closed-shell steps only; from a machine-learned potential)

reaction, barrier, reaction energy (eV)
O=CCOCOCS>>C=S.O=CCOCO  1.92 ± 0.02  +0.73 ± 0.02
O=CCOCOCS>>C=CO.O=COCS  2.60 ± 0.02  -0.23 ± 0.02
O=CCOCOCS>>O/C=C/OCOCS  3.22 ± 0.02  +0.45 ± 0.02
O=CCOCOCS>>COCC=O.O=CS  3.35 ± 0.02  +0.23 ± 0.02
O=CCOCOCS>>O[C@@H]1CO[C@H]1OCS  4.01 ± 0.02  +0.35 ± 0.02
CCCC#CC(C)=O>>C=C.C=C=CC(C)=O  2.60 ± 0.02  +1.05 ± 0.01
CCCC#CC(C)=O>>CCC=C=C=C(C)O  2.64 ± 0.01  +0.72 ± 0.01
CCCC#CC(C)=O>>C=C(O)C#CCCC  2.96 ± 0.01  +0.45 ± 0.01
CCCC#CC(C)=O>>CC(O)=C=C1CC1C  3.32 ± 0.01  +1.20 ± 0.01
CCCC#CC(C)=O>>CCCC(C)=C=C=O  3.71 ± 0.02  +0.15 ± 0.01
C=COC.COCOCS>>COCCSCOCOC  3.00 ± 0.03  -0.56 ± 0.03
C=COC.COCOCS>>COCCCOCOCS  3.32 ± 0.09  -0.72 ± 0.03
C=COC.COCOCS>>CO[C@@H](OCS)[C@H](C)OC  4.07 ± 0.03  -0.98 ± 0.03
C[C@@H]1N[C@H]2C=C[C@@H]12>>CC1C=CC=CN1  1.56 ± 0.09  -1.74 ± 0.02
C[C@@H]1N[C@H]2C=C[C@@H]12>>C1=CC=C1.CC=N  2.50 ± 0.03  +2.02 ± 0.02
C[C@@H]1N[C@H]2C=C[C@@H]12>>CC(=N)C1C=CC1  2.52 ± 0.03  -0.76 ± 0.02
C[C@@H]1N[C@H]2C=C[C@@H]12>>C/C=N\C1C=CC1  2.67 ± 0.02  -0.30 ± 0.02
CC1=C(F)C1Cl.N=C=C(O)SF>>C[C@@]1([C@@](O)(C#N)SF)[C@@H](F)[C@@H]1Cl  0.83 ± 0.04  -2.64 ± 0.04
CC1=C(F)C1Cl.N=C=C(O)SF>>C[C@@H]1[C@@H](Cl)[C@@]1(F)[C@](O)(C#N)SF  0.87 ± 0.04  -2.71 ± 0.04
CC1=C(F)C1Cl.N=C=C(O)SF>>C[C@@H]1[C@@H](Cl)[C@@]1(F)C(=N)C(=O)SF  1.15 ± 0.04  -3.16 ± 0.04
S=NC1=C2SC2N1>>S=NC1=[NH+]C=C1[S-]  0.07 ± 0.09  -1.36 ± 0.09
S=NC1=C2SC2N1>>S=C1C=N/C1=N\S  1.01 ± 0.09  -2.31 ± 0.09
S=NC1=C2SC2N1>>S=NC12NC=C1S2  1.08 ± 0.09  +0.73 ± 0.09
S=NC1=C2SC2N1>>C1=C(C23N=S2N3)S1  1.64 ± 0.09  -1.08 ± 0.09
NC1=NC(=S)CCO1>>N=C1NC(=S)CCO1  1.84 ± 0.02  -0.11 ± 0.02
NC1=NC(=S)CCO1>>C=C.NC(=O)N=C=S  2.04 ± 0.02  +0.59 ± 0.02
NC1=NC(=S)CCO1>>NC1=NC(S)=CCO1  2.40 ± 0.02  +0.40 ± 0.02
NC1=NC(=S)CCO1>>N=C=NC(=S)CCO  2.67 ± 0.02  +1.12 ± 0.02
NC1=NC(=S)CCO1>>C=CC(=S)NC(N)=O  3.44 ± 0.02  +0.05 ± 0.02
NC1=NC(=S)CCO1>>C=COC(N)N=C=S  3.97 ± 0.03  +1.13 ± 0.02
C#CCN1CN1C(C)=O>>C#C/C=N\C/N=C(/C)O  1.39 ± 0.03  -1.33 ± 0.03
C#CCN1CN1C(C)=O>>C#C/C=N/CNC(C)=O  2.15 ± 0.03  -1.82 ± 0.03
C#CCN1CN1C(C)=O>>C=C=C.CC(=O)N1C=N1  2.70 ± 0.03  +1.32 ± 0.03
C=C(C)COCOC.CNC>>COCOCC(C)CN(C)C  2.22 ± 0.03  -0.84 ± 0.03
C=C(C)COCOC.CNC>>COCOCC(C)(C)N(C)C  2.23 ± 0.03  -0.68 ± 0.03
C=C(C)COCOC.CNC>>CNCC(C)(C)COCOC  3.79 ± 0.03  -1.15 ± 0.03
O=CC/C=C\OC(F)(F)F>>O/C=C\C=C/OC(F)(F)F  2.99 ± 0.03  +0.15 ± 0.03
O=CC/C=C\OC(F)(F)F>>O=C(F)F.O=CC/C=C\F  3.28 ± 0.03  +0.50 ± 0.03
O=CC/C=C\OC(F)(F)F>>O=CCC(C=O)C(F)(F)F  4.10 ± 0.09  -0.42 ± 0.03
O=CC(/C=C/[N+](=O)[O-])[N+](=O)[O-]>>O=[N+]([O-])/C=C/[CH-][N+](=O)O.[C-]#[O+]  1.63 ± 0.03  0.00 ± 0.03
O=CC(/C=C/[N+](=O)[O-])[N+](=O)[O-]>>O=CC(C=C=[N+]([O-])O)[N+](=O)[O-]  2.66 ± 0.03  +1.61 ± 0.03
O=CC(/C=C/[N+](=O)[O-])[N+](=O)[O-]>>O=CO[N+](=O)/C=C/C=[N+]([O-])[O-]  2.68 ± 0.04  -0.04 ± 0.03
O=CC(/C=C/[N+](=O)[O-])[N+](=O)[O-]>>O=CC1C=CO[N+]1=O.O=N[O-]  3.28 ± 0.03  +1.65 ± 0.09
Cc1ccc(C(C=O)/C=C/Br)cc1>>CC1=C[C@@H]2[C@@H](Br)[C@H]3[C@H](C=O)[C@]32C=C1  2.73 ± 0.10  +1.49 ± 0.04
Cc1ccc(C(C=O)/C=C/Br)cc1>>C[C@]12C=C[C@]3(C=C1)[C@@H]([C@H]2Br)[C@@H]3C=O  3.05 ± 0.04  +2.62 ± 0.04
Cc1ccc(C(C=O)/C=C/Br)cc1>>C[C@]12C=C[C@]3(C=C1)[C@@H]([C@H]2Br)[C@H]3C=O  3.15 ± 0.04  +2.71 ± 0.04
Cc1ccc(C(C=O)/C=C/Br)cc1>>CC1=C[C@@H]2C(Br)=C[C@@H](C=O)C2=CC1  3.55 ± 0.04  +0.67 ± 0.04